Computed reactions and their energies (gas phase, no zero-point energy; relative to separate molecules; from a machine-learned potential, ±0.04 eV)

{
 "reactant": "C=C=C1CC1=C.S=CCCOCl",
 "reactions_ev": [
  {
   "product": "C=C1C2=C(CSC1CCOCl)C2",
   "reaction_energy": -1.92,
   "type": "[4+2] cycloaddition"
  },
  {
   "product": "C=C=C1C=C1CSCCCOCl",
   "reaction_energy": -0.53,
   "type": "addition"
  }
 ]
}